Calculated reaction path (gas phase, electronic energies; from a machine-learned potential, ±2 kJ/mol)

CO[C@H]1CO[C@@H]1S → COC(C=S)CO

15
reactant, positions in Å
C 1.1 -1.7 -0.8
O -0.2 -1.0 -1.0
C -0.1 0.3 -0.4
C -1.5 1.0 -0.4
O -1.4 1.3 1.0
C -0.3 0.3 1.2
S 1.0 0.8 2.2
H 1.9 -1.1 -1.3
H 1.0 -2.6 -1.4
H 1.3 -1.9 0.2
H 0.7 0.8 -0.7
H -1.5 1.9 -1.0
H -2.3 0.4 -0.7
H -0.7 -0.6 1.5
H 1.3 1.9 1.5

15
transition state, 146 kJ/mol above the reactant
C 0.6 -2.0 -0.9
O -0.3 -1.0 -0.9
C 0.1 0.2 -0.4
C -1.0 1.3 -0.4
O -1.1 1.3 1.1
C 0.1 0.3 1.2
S 1.2 1.4 2.0
H 1.5 -1.7 -1.4
H 0.2 -2.9 -1.3
H 0.9 -2.2 0.2
H 1.1 0.5 -0.8
H -0.7 2.3 -0.7
H -1.9 0.9 -0.9
H -0.3 -0.6 1.7
H -0.4 2.0 1.6

15
product, -23 kJ/mol relative to the reactant
C 0.4 -2.0 -0.7
O -0.5 -0.9 -0.6
C 0.2 0.2 -0.2
C -0.8 1.4 -0.4
O -1.8 1.4 0.5
C 0.6 0.2 1.2
S 1.8 1.1 1.8
H 1.2 -1.9 -1.4
H -0.1 -2.9 -1.0
H 0.9 -2.3 0.3
H 1.1 0.4 -0.9
H -0.2 2.3 -0.4
H -1.2 1.3 -1.4
H 0.0 -0.5 1.8
H -1.5 1.8 1.3

Changing bonds at start, saddle and product (Å; atoms numbered as listed): O5–C6 1.44, 1.56, 2.85; S7–H15 1.34, 1.71, 3.49; O5–H15 2.86, 1.19, 0.96